Calculated reactions (gas phase, no zero-point energy; relative to separate molecules; closed-shell steps only)

Reactions of C#CN=C=S.C=C1OC1ON
- C=C([O-])C(C=C=NC#[S+])ON: activation energy 112 ± 9 kJ/mol

Reactions of NNC1=C(F)C1.N[C@H]1[C@@H]2C(=O)[C@H]12
- NNC1=C[C@]1(F)O[C@H]1[C@@H]2[C@@H](N)[C@H]12: activation energy 151 ± 4 kJ/mol

Reactions of C[C@H]1NN(C)C(=O)[C@@]1(C)O
- CC1N[NH+](C)C(=O)C1(C)[O-]: activation energy 206 ± 3 kJ/mol
- C=C1C(=O)N(C)NC1C.O: activation energy 308 ± 3 kJ/mol
- C=CNN(C)/C(O)=C(\C)O: activation energy 336 ± 3 kJ/mol
- CC(=O)C(C)NN(C)C=O: activation energy 368 ± 3 kJ/mol
- C[C-]1N[NH+](C)C(=O)C1(C)O: activation energy 375 ± 3 kJ/mol
- C[C@H]1N2N(C)[C@]2(O)[C@@]1(C)O: activation energy 388 ± 3 kJ/mol
- C/N=N/[C@H](C)[C@](C)(O)C=O: activation energy 402 ± 3 kJ/mol
- CCNN(C)C(=O)C(C)=O: activation energy 433 ± 3 kJ/mol

Reactions of CC#CC1CC(C)=C(C)C1
- C/C=C1/[C@@H]2C(C)=C(C)C[C@H]12: activation energy 311 ± 9 kJ/mol
- CC1=C[C@@H]2C=C(C)[C@@]1(C)C2: activation energy 426 ± 3 kJ/mol

Reactions of NC(=O)/C=C/S
- N=C(O)/C=C/S: activation energy 198 ± 2 kJ/mol
- NC(=O)CC=S: activation energy 239 ± 2 kJ/mol
- NC(O)=C=CS: activation energy 277 ± 2 kJ/mol
- C=CS.N=C=O: activation energy 313 ± 2 kJ/mol

Reactions of CCC(=O)N(C)CO
- C=O.CC/C(O)=N\C: activation energy 126 ± 2 kJ/mol
- C=O.CC/C(O)=N/C: activation energy 217 ± 2 kJ/mol
- C=O.CCC(=O)NC: activation energy 223 ± 2 kJ/mol
- CCC1(O)OCN1C: activation energy 266 ± 2 kJ/mol
- C=NC.CCC(=O)O: activation energy 269 ± 2 kJ/mol
- C=NCO.CCC=O: activation energy 363 ± 2 kJ/mol

Reactions of NC12CCN=C1C=C2F
- NC1=C(F)C=C=NCC1: activation energy 75 ± 3 kJ/mol
- N=C1CCN=C1/C=C/F: activation energy 146 ± 3 kJ/mol
- [NH3+]C12CC=N[C-]1C=C2F: activation energy 273 ± 3 kJ/mol

Reactions of N=C=C(F)OC[C@]12C[C@H]1S2
- C=CC(=S)COC(F)=C=N: activation energy 131 ± 3 kJ/mol
- C=C(C=S)COC(F)=C=N: activation energy 197 ± 9 kJ/mol